Addition, calculated reaction energy (gas phase, electronic energies; relative to separate molecules; closed-shell steps only)

reaction energy in kJ/mol
- C=C(N)OS.NCC1=C(N=S)OO1 → C=C(NC1(CN)OO/C1=N/S)OS: -156 ± 9
- BrC1C=NC1.CC(O)/C=C/S → C[C@H](O)[C@@H](C=S)[C@H]1NC[C@@H]1Br: -96 ± 3
- C1=C(C2=CN2)C1.C=NC1C=CS1 → C1=C[C@H](NC[C@H]2N=C2C2=CC2)S1: -233 ± 4
- NCC1C=C1Br.NNCC#CS → NC[C@H]1[C@@H](Br)[C@@H]1C(=C=S)CNN: -274 ± 4
- CN1C=C1CF.S=C1CP2OC12 → CN1/C(=C\F)[C@H]1[C@@]1(S)CP2O[C@@H]21: -220 ± 4
- FCNP.NCC1C=C1Br → NC[C@H]1C[C@]1(Br)PNCF: -240 ± 3
- CCC(=N)S.O=B/C=C(/O)Cl → CCC(=N)SB(O)/C=C(/O)Cl: -144 ± 3
- Cc1n[nH]oc1=O.NC1CC=C1O → CC1=NNO[C@]1(O)[C@@H]1C[C@@H](N)C1=O: -57 ± 4
- ClCC1=CCO1.FC1=CCN1 → FC1=NC[C@H]1[C@H]1CO[C@@H]1CCl: -182 ± 3
- Cc1csc(=O)n1C.OC1=C(S)C1 → CN1C(=O)SCC1(C)SC1=C(O)C1: -70 ± 4
- C=CCCN=C=O.[CH2-][S+](C)C → [CH2-]C(CCN=C=O)C[S+](C)C: 88 ± 3
- C#CC(O)CS.C=C(N)COP → N/C(=C\OP)C/C=C/C(O)CS: -163 ± 4
- C=C1SOC1C.CC(C)(O)CF → C[C@H]1OS[C@]1(C)OC(C)(C)CF: -65 ± 4
- C=CC(=N)SC.C[C@H]1C[C@H](S)O1 → CSC(=N)CCS[C@H]1C[C@H](C)O1: -90 ± 4
- CC(F)OSO.CN1OC=C1F → C[NH+]1OC(CC(F)OSO)[C-]1F: 75 ± 4